Lowest calculated barriers found (gas phase, electronic energies; reactants and products apart; closed-shell steps only; machine-learned potential)

**CC/C(C)=N/C(C)(C)OC**
→ C=O.CCC(C)N=C(C)C: energy change 12.0 ± 0.7 kcal/mol, activation energy 51.6 ± 0.7 kcal/mol
→ C=C(CC)N=C(C)C.CO: energy change 15.6 ± 0.7 kcal/mol, activation energy 53.2 ± 0.7 kcal/mol
→ C/C=C(\C)NC(C)(C)OC: energy change 5.3 ± 0.7 kcal/mol, activation energy 65.4 ± 0.7 kcal/mol

**C1=C(C2=NC2)N1.C=CNC(F)F**
→ FC(F)NCCC1(C2=NC2)C=N1: energy change -57.7 ± 0.8 kcal/mol, activation energy 9.0 ± 0.8 kcal/mol
→ FC(F)/N=C/CC1(C2=NC2)CN1: energy change -67.4 ± 0.8 kcal/mol, activation energy 11.8 ± 0.8 kcal/mol
→ C[C@H](NC(F)F)[C@@]1(C2=NC2)C=N1: energy change -58.5 ± 0.9 kcal/mol, activation energy 14.8 ± 0.8 kcal/mol

**CC/C(=C\O)N(C)CC**
→ C=C.CC/C(CO)=N\C: energy change 12.4 ± 0.6 kcal/mol, activation energy 54.2 ± 0.6 kcal/mol
→ C.C=C(C=O)N(C)CC: energy change 4.7 ± 0.6 kcal/mol, activation energy 68.1 ± 0.7 kcal/mol
→ CCC(C=O)N(C)CC: energy change -6.2 ± 0.6 kcal/mol, activation energy 68.5 ± 0.6 kcal/mol
→ C=C.CC/C(=C\O)NC: energy change 19.8 ± 0.6 kcal/mol, activation energy 69.4 ± 0.6 kcal/mol

**OC1C=C([SiH3])O1**
→ O=C([SiH3])/C=C/O: energy change -18.9 ± 0.4 kcal/mol, activation energy 15.9 ± 0.4 kcal/mol
→ O=C/C=C(\O)[SiH3]: energy change -29.8 ± 0.4 kcal/mol, activation energy 43.1 ± 0.4 kcal/mol
→ C#C[SiH3].O=CO: energy change -7.6 ± 0.4 kcal/mol, activation energy 52.1 ± 0.4 kcal/mol
→ OC1=[O+][C-]([SiH3])C1: energy change 42.7 ± 2.1 kcal/mol, activation energy 64.3 ± 0.4 kcal/mol

**C=CC(C)(C#N)CCF**
→ C/C=C(/C)C#N.C=CF: energy change 18.1 ± 0.6 kcal/mol, activation energy 58.7 ± 0.6 kcal/mol
→ C=CC(C)(C#N)C=C.F: energy change 13.6 ± 0.6 kcal/mol, activation energy 63.6 ± 0.6 kcal/mol
→ C=CC(C)=C=N.C=CF: energy change 45.5 ± 0.6 kcal/mol, activation energy 72.3 ± 0.6 kcal/mol

**CC(C)OCN**
→ C=N.CC(C)O: energy change 18.2 ± 0.4 kcal/mol, activation energy 59.6 ± 0.4 kcal/mol
→ C=CC.C=O.N: energy change 33.0 ± 0.4 kcal/mol, activation energy 64.7 ± 0.4 kcal/mol
→ CC(C)=O.CN: energy change 5.4 ± 0.4 kcal/mol, activation energy 68.9 ± 0.4 kcal/mol
→ C=CC.NCO: energy change 18.4 ± 0.4 kcal/mol, activation energy 69.7 ± 0.4 kcal/mol
→ C=O.CC(C)N: energy change 16.0 ± 0.4 kcal/mol, activation energy 74.6 ± 0.4 kcal/mol

**C=C/C(C)=C(/CF)C(=C)NO**
→ CC1=CCCC(NO)=C1CF: energy change -20.4 ± 0.8 kcal/mol, activation energy 29.3 ± 0.8 kcal/mol
→ CC1=C(CF)/C(=N\O)CC1C: energy change -33.3 ± 0.8 kcal/mol, activation energy 45.5 ± 0.8 kcal/mol

**CC1(OC#CF)NC1=O**
→ CC1=NC1=O.O=C=CF: energy change -22.3 ± 0.6 kcal/mol, activation energy 21.0 ± 0.6 kcal/mol
→ Cc1[o+][c-]c(F)oc1=N: energy change -10.5 ± 0.6 kcal/mol, activation energy 24.1 ± 0.6 kcal/mol
→ CC(=C=O)NC(F)=C=O: energy change -47.8 ± 0.6 kcal/mol, activation energy 28.2 ± 0.7 kcal/mol
→ CC(=N)OC#CF.[C-]#[O+]: energy change -27.2 ± 0.6 kcal/mol, activation energy 29.6 ± 0.6 kcal/mol
→ C=C1NC1=O.O=C=CF: energy change -10.0 ± 0.6 kcal/mol, activation energy 36.9 ± 0.6 kcal/mol

**COCOC(C)(Br)OC**
→ Br.C=C(OC)OCOC: energy change 25.3 ± 0.6 kcal/mol, activation energy 22.5 ± 0.6 kcal/mol
→ CBr.COCOC(C)=O: energy change -9.8 ± 0.6 kcal/mol, activation energy 55.8 ± 0.7 kcal/mol
→ COCOC(CBr)OC: energy change 7.1 ± 0.6 kcal/mol, activation energy 66.5 ± 0.6 kcal/mol
→ C=C(Br)OC.COCO: energy change 25.6 ± 0.6 kcal/mol, activation energy 72.4 ± 0.6 kcal/mol
→ C=O.COC(C)(Br)OC: energy change 14.5 ± 0.6 kcal/mol, activation energy 74.9 ± 0.7 kcal/mol
→ C=C(Br)OCOC.CO: energy change 29.8 ± 0.6 kcal/mol, activation energy 76.8 ± 0.6 kcal/mol

**C=C(O)CC(S)PCC**
→ C=C(C)O.CCPC=S: energy change 19.9 ± 0.6 kcal/mol, activation energy 35.2 ± 0.6 kcal/mol
→ CCPC(S)CC(C)=O: energy change -11.3 ± 0.6 kcal/mol, activation energy 61.7 ± 0.6 kcal/mol
→ C=C(O)C/C=P/CC.S: energy change 20.6 ± 0.6 kcal/mol, activation energy 65.4 ± 0.6 kcal/mol
→ C=C(O)CC=S.CCP: energy change 26.0 ± 0.6 kcal/mol, activation energy 66.0 ± 0.6 kcal/mol

**CC(S)CC#N.[BH2-]1C2N=C[NH+]12**
→ CC(CC#N)SC1NC2[BH2-][NH+]21: energy change -21.9 ± 0.8 kcal/mol, activation energy 30.3 ± 0.8 kcal/mol
→ B[C@H]1N=CN1C(=N)C[C@H](C)S: energy change -8.1 ± 0.8 kcal/mol, activation energy 40.2 ± 0.8 kcal/mol
→ CC(S)CC(=N)[N+]12[BH2-]C1N=C2: energy change -6.7 ± 0.8 kcal/mol, activation energy 60.4 ± 0.8 kcal/mol

**C=CC(=S)ON.CC1(C=N)CS1**
→ CC1(/C=[NH+]/C/C=C(\[S-])ON)CS1: energy change 5.2 ± 0.9 kcal/mol, activation energy 15.1 ± 0.9 kcal/mol
→ C=C=C(ON)S[C@H](N)[C@@]1(C)CS1: energy change 11.5 ± 0.9 kcal/mol, activation energy 37.5 ± 0.8 kcal/mol
→ C/C=C(/ON)SC(=N)C1(C)CS1: energy change -14.2 ± 0.8 kcal/mol, activation energy 45.9 ± 0.9 kcal/mol